Calculated start, saddle point and product (gas phase, electronic energies; machine-learned potential, ±0.7 kcal/mol)

NC1=COCC1 → NC1(C=O)CC1 ([1,3] shift of a group)

13
reactant, positions in Å
N -0.7 1.8 -0.8
C -0.3 0.7 -0.1
C -0.6 0.3 1.2
O -0.2 -1.0 1.5
C 0.5 -1.4 0.4
C 0.2 -0.6 -0.8
H -1.0 2.6 -0.2
H 0.1 2.2 -1.4
H -1.0 0.9 2.0
H 1.6 -1.3 0.7
H 0.3 -2.5 0.3
H 1.1 -0.4 -1.4
H -0.6 -1.0 -1.4

13
transition state, 52.6 kcal/mol above the reactant
N -0.4 1.9 -0.5
C -0.3 0.6 0.0
C -0.9 0.2 1.2
O -0.6 -0.9 1.8
C 0.9 -1.4 0.1
C 0.2 -0.6 -0.8
H -0.0 2.6 0.1
H -0.2 2.0 -1.4
H -1.8 0.8 1.6
H 1.8 -1.1 0.6
H 0.5 -2.4 0.3
H 0.9 -0.1 -1.5
H -0.6 -1.1 -1.4

13
product, +4.2 kcal/mol relative to the reactant
N 0.0 1.7 -0.1
C -0.2 0.3 0.1
C -1.4 -0.1 0.9
O -1.7 -1.2 1.2
C 1.0 -0.7 0.2
C 0.1 -0.7 -1.0
H 0.9 2.0 0.4
H 0.0 1.9 -1.0
H -2.0 0.8 1.3
H 1.9 -0.3 0.2
H 0.8 -1.5 0.9
H 0.5 -0.3 -1.9
H -0.6 -1.5 -1.1

Changing bonds at start, saddle and product (Å; atoms numbered as listed): O4-C5 1.44, 2.34, 2.90; C2-C5 2.33, 2.36, 1.51


CCNC[C@H](Br)[C@H](C)O → Br.CCN/C=C/C(C)O (loss of hydrogen bromide)

23
reactant, positions in Å
C 1.9 2.0 0.1
C 2.4 0.8 -0.7
N 1.3 -0.2 -0.9
C 0.9 -0.9 0.3
C -0.5 -0.4 0.7
Br -0.9 -1.1 2.5
C -1.6 -0.8 -0.3
C -3.0 -0.2 0.1
O -1.7 -2.2 -0.4
H 1.6 1.7 1.1
H 1.1 2.5 -0.4
H 2.7 2.7 0.2
H 2.7 1.1 -1.7
H 3.2 0.3 -0.2
H 1.6 -0.8 -1.6
H 0.8 -1.9 0.1
H 1.6 -0.7 1.1
H -0.5 0.7 0.9
H -1.3 -0.4 -1.2
H -2.9 0.9 0.1
H -3.7 -0.5 -0.7
H -3.3 -0.5 1.0
H -1.9 -2.6 0.5

23
transition state, 52.9 kcal/mol above the reactant
C 1.9 1.9 0.7
C 2.6 0.8 -0.2
N 1.6 0.3 -1.2
C 0.6 -0.6 -0.7
C -0.7 -0.1 -0.5
Br -0.3 -0.8 2.4
C -1.9 -1.0 -0.4
C -3.1 -0.4 0.3
O -1.6 -2.3 -0.1
H 1.1 1.5 1.3
H 1.6 2.7 0.0
H 2.7 2.3 1.4
H 3.4 1.2 -0.7
H 2.9 -0.0 0.5
H 2.1 -0.2 -1.9
H 0.7 -1.7 -1.0
H 0.7 -0.8 0.5
H -0.8 0.9 -0.5
H -2.2 -1.0 -1.5
H -3.3 0.6 -0.0
H -3.9 -1.0 0.1
H -2.8 -0.4 1.4
H -1.3 -2.3 0.8

23
product, +12.7 kcal/mol relative to the reactant
C 1.5 2.5 -0.9
C 2.0 1.2 -0.3
N 1.7 0.0 -1.0
C 0.5 -0.6 -0.8
C -0.5 -0.2 -0.1
Br 1.1 -2.0 2.5
C -1.8 -1.0 -0.1
C -2.6 -0.7 1.2
O -1.6 -2.4 -0.3
H 0.4 2.4 -1.1
H 1.9 2.6 -1.9
H 1.7 3.4 -0.3
H 3.1 1.3 -0.2
H 1.7 1.1 0.7
H 2.5 -0.6 -1.3
H 0.5 -1.6 -1.3
H 0.6 -1.2 1.4
H -0.6 0.8 0.3
H -2.5 -0.7 -0.9
H -2.8 0.3 1.3
H -3.5 -1.3 1.2
H -2.0 -1.0 2.1
H -1.1 -2.7 0.5

Bond lengths, start to saddle to product (Å; atoms in order): C4-H17 1.09, 1.18, 2.28; C5-Br6 1.97, 3.04, 3.56; Br6-H17 2.86, 2.11, 1.45


CC(=O)C1=CC[C@@](C)(O)[C@@H]1N → C/C(O)=C1\C=C[C@@](C)(O)[C@@H]1N

24
reactant, positions in Å
C 2.6 -2.0 -0.9
C 1.1 -1.9 -0.7
O 0.4 -2.8 -0.8
C 0.6 -0.6 -0.3
C 1.3 0.6 0.0
C 0.4 1.6 0.5
C -1.0 1.2 0.0
C -2.2 1.7 0.9
O -1.2 1.6 -1.3
C -0.9 -0.4 -0.0
N -1.2 -1.0 1.3
H 2.8 -2.9 -1.4
H 3.0 -1.2 -1.6
H 3.1 -1.9 0.0
H 2.3 0.7 -0.0
H 0.4 1.7 1.6
H 0.6 2.6 0.1
H -2.2 2.8 0.8
H -2.1 1.4 1.9
H -3.1 1.3 0.5
H -0.6 1.3 -1.9
H -1.5 -0.8 -0.8
H -1.0 -2.0 1.2
H -2.2 -1.0 1.4

24
transition state, 44.4 kcal/mol above the reactant
C 2.6 -2.0 -0.9
C 1.1 -1.8 -0.6
O 0.4 -2.8 -0.4
C 0.6 -0.5 -0.5
C 1.2 0.6 -0.0
C 0.3 1.5 0.5
C -1.0 1.2 -0.1
C -2.3 1.7 0.6
O -1.2 1.7 -1.5
C -0.9 -0.3 -0.1
N -0.8 -0.6 1.4
H 2.7 -2.9 -1.6
H 3.0 -1.1 -1.4
H 3.1 -2.3 -0.0
H 2.3 0.7 0.0
H -0.1 0.4 1.5
H 0.5 2.5 0.8
H -2.3 2.8 0.5
H -2.3 1.5 1.6
H -3.2 1.4 0.1
H -0.4 1.4 -1.9
H -1.6 -0.9 -0.6
H -0.4 -1.6 1.5
H -1.7 -0.6 1.8

24
product, +3.4 kcal/mol relative to the reactant
C 2.7 -1.9 0.1
C 1.2 -1.6 0.0
O 0.5 -2.8 0.2
C 0.6 -0.4 -0.2
C 1.3 0.8 -0.5
C 0.4 1.8 -0.6
C -1.0 1.3 -0.3
C -1.5 1.8 1.1
O -2.0 1.8 -1.2
C -0.8 -0.2 -0.4
N -1.7 -1.1 0.4
H 3.0 -2.6 -0.6
H 3.3 -1.0 -0.0
H 2.9 -2.3 1.1
H 2.3 1.0 -0.6
H -1.6 -0.8 1.4
H 0.6 2.9 -0.8
H -1.4 2.8 1.2
H -0.8 1.4 1.9
H -2.5 1.4 1.3
H -1.7 1.7 -2.1
H -1.1 -0.5 -1.4
H -0.4 -2.5 0.3
H -2.6 -1.0 0.2

Bond lengths, start to saddle to product (Å; atoms in order): C6-H16 1.09, 1.55, 3.83; N11-H23 1.01, 1.02, 1.86; O3-H23 2.58, 2.39, 0.98; N11-H16 3.15, 1.27, 1.01